Computed reactions, easiest found (gas phase, electronic energies; products apart; closed-shell steps only; machine-learned potential)

reaction, barrier, reaction energy (kcal/mol)
CO/C(F)=C/C(=O)C(C)O -> CO/C(F)=C/[C@]1(O)O[C@H]1C | 50 ± 1 | +22 ± 1
CO/C(F)=C/C(=O)C(C)O -> CO[C@]1(F)CC(=O)[C@@H](C)O1 | 56 ± 1 | -20 ± 1
CO/C(F)=C/C(=O)C(C)O -> COC(F)=C=C(O)C(C)O | 62 ± 1 | +27 ± 1
CO/C(F)=C/C(=O)C(C)O -> C=CC(=O)/C=C(\F)OC.O | 71 ± 1 | +17 ± 1
CO/C(F)=C/C(=O)C(C)O -> CC=O.COC(F)C=C=O | 72 ± 1 | +21 ± 1
CO/C(F)=C/C(=O)C(C)O -> CO[C@H](F)[C@@H]1O[C@H](C)C1=O | 87 ± 1 | +11 ± 1
CO/C(F)=C/C(=O)C(C)O -> CC=O.CO/C(F)=C/C=O | 101 ± 1 | +19 ± 1
C/N=N\C(CC(C)Cl)=N/N -> CN/N=C(/CC(C)Cl)N=N | 32 ± 1 | -4 ± 1
C=CC(CC)C(=C)CCl -> C=C.C=C(/C=C\C)CCl | 61 ± 1 | +25 ± 1
C=CC(CC)C(=C)CCl -> CCC1CCC/C1=C\Cl | 65 ± 2 | -18 ± 1
C=CC(CC)C(=C)CCl -> C=C(CCl)C1(CC)CC1 | 71 ± 1 | +4 ± 1
C=CC(CC)C(=C)CCl -> C#C.CC/C=C(/C)CCl | 71 ± 1 | +38 ± 1
C=CC(CC)C(=C)CCl -> C=C/C(CC)=C(/C)CCl | 81 ± 1 | -4 ± 1
C=CC(CC)C(=C)CCl -> CC[C@H]1C=CC[C@@H]1CCl | 105 ± 1 | -18 ± 1
CC[C@](O)(NC)[C@H](O)F -> CCC(=O)C(O)F.CN | 44 ± 1 | +14 ± 1
CC[C@](O)(NC)[C@H](O)F -> CCC(O)(C=O)NC.F | 50 ± 1 | +13 ± 1
CC[C@](O)(NC)[C@H](O)F -> C/C=C(\NC)C(O)F.O | 61 ± 1 | +17 ± 1
CC[C@](O)(NC)[C@H](O)F -> CCC(=O)NC.OCF | 75 ± 1 | +5 ± 1
CC[C@](O)(NC)[C@H](O)F -> CCC(O)NC.O=CF | 94 ± 1 | +13 ± 1
CC#CC/C(S)=N/C(C)(C)O -> C=C=CC.CC(C)(O)N=C=S | 42 ± 1 | +7 ± 1
CC#CC/C(S)=N/C(C)(C)O -> CC#CCC(=S)NC(C)(C)O | 50 ± 1 | -15 ± 1
CC#CC/C(S)=N/C(C)(C)O -> C.CC#CCC(=S)/N=C(/C)O | 54 ± 1 | +3 ± 1
CC#CC/C(S)=N/C(C)(C)O -> C=C(C)/N=C(\S)CC#CC.O | 70 ± 1 | +15 ± 1
CC#CC/C(S)=N/C(C)(C)O -> CC#CC.CC(C)(O)N=C=S | 80 ± 1 | +3 ± 1
CC1(C)OC(O[SiH3])C1=O -> CC(C)(O[SiH3])C(=O)C=O | 30 ± 1 | -8 ± 1
CC1(C)OC(O[SiH3])C1=O -> C=C(C)C(=O)C(O)O[SiH3] | 60 ± 1 | -10 ± 1
CC1(C)OC(O[SiH3])C1=O -> CC1(C)[C]O1.O=CO[SiH3] | 71 ± 1 | +52 ± 1
CC1(C)OC(O[SiH3])C1=O -> CC(C)=O.[SiH3]OC1[C]O1 | 78 ± 1 | +68 ± 1